Lowest calculated barriers found (electronic energies, gas phase; relative to the pair in contact; products in contact; machine-learned potential, ±3 kJ/mol)

Reactions of C[C+](C)C.O=S(=O)(Cl)CBr
  CC(C)(C)Br.O=S1(Cl)=[O+]C1   Ea = 205 kJ/mol, ΔE 203 kJ/mol